Computed barriers and reaction energies (gas phase, electronic energies)

C=N[C@@]1(S)CN2[S:1][C@:2]21C → C=NC1(S)C[N+]([S-:1])=[C:2]1C (ring opening): broken S1–C2; energy change -9.1 ± 0.6 kcal/mol; activation energy 29.1 ± 0.6 kcal/mol

C[C@]12[C@@:2](S)(N=[CH2:1])[CH2:3][N:4]1[S:5]2 → CC1([N:4]=[CH2:3])[C:2](S)=N[CH2:1][S:5]1 (rearrangement): broken C2–C3, N4–S5; formed C1–S5; energy change -42.7 ± 0.6 kcal/mol; activation energy 51.8 ± 2.1 kcal/mol

C=N[C@:1]1([SH:2])[C@]2(C)SN2[CH2:3]1 → C=N[C:1](C1(C)SN1[CH3:3])=[S:2] (rearrangement): broken C1–C3, S2–H4; formed C3–H4; energy change -9.6 ± 0.6 kcal/mol; activation energy 66.2 ± 0.6 kcal/mol

C=N[C@@:1]1([SH:2])CN2S[C@:3]21C → C=N[C:1](CN1S[CH:3]1C)=[S:2] (rearrangement): broken C1–C3, S2–H4; formed C3–H4; energy change -9.8 ± 0.6 kcal/mol; activation energy 67.0 ± 0.6 kcal/mol